Loss of hydrogen fluoride, calculated barrier and reaction energy (gas phase, no zero-point energy; products apart; closed-shell steps only; ±0.6 kcal/mol)

(barrier, reaction energy; kcal/mol)
CC1(F)CSCO1 → CC1=CSCO1.F: 52.6, 19.8
CO/C(N)=N/OCCF → C=CO/N=C(\N)OC.F: 68.0, 9.9
CO[C@H](C)N[C@H](C)F → C/C=N\C(C)OC.F: 44.4, 17.0
C[C@](N)(F)P[C@H](N)O → CC(=N)PC(N)O.F: 37.3, 11.1
CCC(F)(OC#N)C(C)C → C/C=C(\OC#N)C(C)C.F: 64.2, 20.4
C[C@](N)(F)P[C@H](N)O → C/C(N)=P/C(N)O.F: 36.0, 9.2
C=NC(C)(F)NS → C=N/C(C)=N/S.F: 38.1, 10.2
C/C(=C/O)C(C)(F)CF → C=C(CF)/C(C)=C\O.F: 59.6, 18.9
C=C[Si@](C)(OC)[C@@](C)(O)F → C=C[Si](C)(OC)C(C)=O.F: 40.4, 10.4
C=C(Cl)CCCF → ClC1=CCCC1.F: 94.5, -3.6
C#C/C=C(/CC)C(CF)OS → C#C/C=C(/CC)C(=C)OS.F: 67.7, 9.7
CC(C)N1NN1F → CC(C)N1N=N1.F: 36.8, -31.7
C=C(C)C(CC)(NCF)OC → C=NC(CC)(OC)C(=C)C.F: 42.2, 15.1
O=C(F)C1(NO)CC1 → F.O=C1ONC12CC2: 51.4, 19.0
C/N=C(\C(=O)F)C(C)(S)ON → C/N=C1\C(=O)SC1(C)ON.F: 40.5, 8.1